Calculated reactions, lowest barriers found (gas phase, no zero-point energy; relative to separate molecules; from a machine-learned potential, ±3 kJ/mol)

Reactions of C/C(C#N)=C(/O)CC=N
→ CC(=C=N)C(=O)CC=N: ΔE = 63 kJ/mol; activation energy 180 kJ/mol  ([1,5] hydrogen shift)

---

Reactions of C1=C(c2cccs2)C1.C=CO
→ O=CC[C@H]1C[C@@H]1c1cccs1: ΔE = -224 kJ/mol; activation energy 74 kJ/mol  (addition)
→ O=CCC1C=C(C2=CC2)SC1: ΔE = -43 kJ/mol; activation energy 159 kJ/mol  (addition)
→ O=CC[C@H]1C=CS[C@@H]1C1=CC1: ΔE = -30 kJ/mol; activation energy 169 kJ/mol  (addition)
→ C=COC1CC=C(C2=CC2)S1: ΔE = 20 kJ/mol; activation energy 229 kJ/mol  (addition)
→ C=CO[C@H]1C=CS[C@@H]1C1=CC1: ΔE = 38 kJ/mol; activation energy 253 kJ/mol  (addition)